Loss of methylamine: 10 computed examples (electronic energies, gas phase; products apart; closed-shell steps only; ±0.6 kcal/mol)

reaction energy in kcal/mol
C/N=C(\C)C(N)NC → C/N=C(\C)C=N.CN: +15.1
CC(C)=NC(C)(F)CN → C=C(C)/N=C(/C)F.CN: +23.1
CS[C@@H]1CC[C@@H](CN)C1 → CN.CSC1CC=CC1: +23.6
CNCSCN → CN.CNC=S: +4.4
CNC/C(C)=C(\F)CF → C=C(C)/C(F)=C/F.CN: +17.4
CNCCCC=S → C=CCC=S.CN: +18.9
CN[C@@H]1[C@@H](C)CCN1C → CC1[C]N(C)CC1.CN: +43.4
C=NCCC(N)NC → C=NCCC=N.CN: +17.6
CNC(O)CCCN → CN.NCCCC=O: +12.8
C=C=NC(O)NC → C=C=NC=O.CN: +12.2